Computed reactions, easiest found (electronic energies, gas phase; relative to separate molecules; products apart, ions in contact; closed-shell steps only)

reaction, barrier, reaction energy (kJ/mol)
C#CC1(N)C=C1.C1N=NCOO1 >> C=C(N1COOC=N1)C1(N)C=C1  168 ± 4  -194 ± 4
C=C(C)/C(CN)=N\C=N/CN >> C=C(C)C(CN)/N=C\N=C\N  114 ± 3  -46 ± 3
NCC(F)=C=C1CCOC1=S >> N/C=C(F)/C=C1/CCOC1=S  213 ± 4  -85 ± 3
NCC(F)=C=C1CCOC1=S >> NC1C(F)=C1C1=C(S)OCC1  236 ± 3  +106 ± 3
NCC(F)=C=C1CCOC1=S >> C=N.FC#CC1CCOC1=S  261 ± 3  +181 ± 3
NCC(F)=C=C1CCOC1=S >> FC1=C(C2CCOC2=S)NC1  283 ± 3  -2 ± 3
NCC(F)=C=C1CCOC1=S >> NCSC1=C(C#CF)CCO1  289 ± 3  +110 ± 3
NCC(F)=C=C1CCOC1=S >> F.NCC#CC1=CCOC1=S  296 ± 3  +21 ± 3
NCC(F)=C=C1CCOC1=S >> F.NC=C=C=C1CCOC1=S  310 ± 3  +36 ± 3
NCC(F)=C=C1CCOC1=S >> FC1=CC2(CCOC2=S)NC1  321 ± 3  -107 ± 3
NCC(F)=C=C1CCOC1=S >> NC/C(F)=C\C(=C=S)CC=O  338 ± 3  +9 ± 3
C=CB(C)CC(N)NOC >> C=CB(C)C/C=N/OC.N  236 ± 3  +26 ± 3
C=CB(C)CC(N)NOC >> C=CB(C)CC(=N)N.CO  263 ± 3  -128 ± 3
C=CB(C)CC(N)NOC >> C=CB(C)CC(N)N.C=O  299 ± 3  -82 ± 3
C[C@@H]1C[C@H]1ON.O=C1[C@@H]2C(=S)[C@H]12 >> C[C@@H]1C[C@H]2C(=S)C=C2O[C@H]1ON  42 ± 4  -269 ± 4
CN(C)N(C)C >> C=NC.CNC  277 ± 2  -12 ± 2
CN(C)C/C=C(\N)O >> CN(C)C/C=C(\[NH3+])[O-]  168 ± 2  +77 ± 2
CN(C)C/C=C(\N)O >> CN(C)CC=C=O.N  179 ± 2  +73 ± 2
CN(C)C/C=C(\N)O >> CN(C)CCC(=N)O  194 ± 2  -34 ± 2
CN(C)C/C=C(\N)O >> C=CC(N)O.C=NC  275 ± 2  +102 ± 2
CN(C)C/C=C(\N)O >> CN(C)CC=C=N.O  278 ± 2  +110 ± 2
CC1(N)[SH+][BH-](CCN)C1(C)N >> CC(=[NH2+])C(C)(N)[BH-](S)CCN  4 ± 3  -34 ± 3
CC1(N)[SH+][BH-](CCN)C1(C)N >> CC1(C)[BH-](CCN)[SH+]C1(N)N  493 ± 3  +10 ± 3
C=C/N=C/N=O.ClC1=NOC1 >> [O-]/N=C\N=C\C[N+]1=C(Cl)CO1  134 ± 9  +94 ± 9
BS[C@@H]1[C@@H](C)[C@H](N=C)[C@]1(C)F >> BS[C@@H](C(=C)F)[C@@H](C)/C=N/C  225 ± 3  +1 ± 3
BS[C@@H]1[C@@H](C)[C@H](N=C)[C@]1(C)F >> BS[C@H](C=C)[C@@](C)(F)/C=N/C  229 ± 3  -2 ± 3
BS[C@@H]1[C@@H](C)[C@H](N=C)[C@]1(C)F >> BSC[C@@H](C)[C@H](N=C)C(=C)F  407 ± 3  +5 ± 3
C/N=C(\F)CO.NC(=S)C(=O)F >> C/N=C(\F)COC(O)(F)C(N)=S  104 ± 4  -48 ± 4
C/N=C(\F)CO.NC(=S)C(=O)F >> C/N=C(\F)COC(=O)C(N)=S.F  133 ± 4  -28 ± 4
C/N=C(\F)CO.NC(=S)C(=O)F >> C[N+]#CCO.F.N=C([S-])C(=O)F  138 ± 4  +105 ± 4
C/N=C(\F)CO.NC(=S)C(=O)F >> CN(/C(F)=C\O)C(O)(F)C(N)=S  142 ± 4  -1 ± 4
C/N=C(\F)CO.NC(=S)C(=O)F >> CN(/C(F)=C\O)C(N)(S)C(=O)F  147 ± 4  +41 ± 4
C/N=C(\F)CO.NC(=S)C(=O)F >> C=N[C@@](F)(CO)[C@](O)(F)C(N)=S  197 ± 4  -17 ± 4
C/N=C(\F)CO.NC(=S)C(=O)F >> C=N[C@@](F)(CO)[C@@](O)(F)C(N)=S  200 ± 4  -18 ± 4
N[C@@H]1[C@@H]2CN[C@H]1O2 >> N=CC1C[NH2+][CH-]O1  227 ± 2  +210 ± 2
N[C@@H]1[C@@H]2CN[C@H]1O2 >> N/C=C/CNC=O  242 ± 2  -120 ± 2
N[C@@H]1[C@@H]2CN[C@H]1O2 >> N[C@H]1C=NC[C@@H]1O  249 ± 2  -82 ± 2
N[C@@H]1[C@@H]2CN[C@H]1O2 >> N/C=C\CNC=O  254 ± 3  -133 ± 2